Lowest calculated barriers found (gas phase, no zero-point energy; products apart; machine-learned potential)

Start: C=C=C=C(C)OC
* C=CC#CC.C=O, barrier 50 ± 1 kcal/mol; reaction energy 7 ± 1 kcal/mol  (loss of formaldehyde)
* C=C(C#CC)OC, barrier 59 ± 1 kcal/mol; reaction energy -7 ± 1 kcal/mol  ([1,5] hydrogen shift)
* C=C=C(C)C(C)=O, barrier 61 ± 2 kcal/mol; reaction energy -32 ± 1 kcal/mol  ([1,3] shift of a group)
* C=[O+][C-](C)C#CC, barrier 76 ± 1 kcal/mol; reaction energy 34 ± 1 kcal/mol  ([1,6] hydrogen shift)
* C=C=C=C=C.CO, barrier 83 ± 1 kcal/mol; reaction energy 33 ± 1 kcal/mol  (loss of methanol)


Start: FC1=CCC=C1
* FC1=CC=CC1, barrier 32 ± 1 kcal/mol; reaction energy 1 ± 1 kcal/mol  ([1,5] hydrogen shift)


Start: CPC1(C)C=NC=N1
* CPC1N=CN=C1C, barrier 16 ± 1 kcal/mol; reaction energy -4 ± 1 kcal/mol  ([1,5] shift of a group)
* CPn1cncc1C, barrier 26 ± 1 kcal/mol; reaction energy -18 ± 1 kcal/mol  ([1,5] shift of a group)
* CPC1=NC=NC1C, barrier 38 ± 1 kcal/mol; reaction energy -1 ± 1 kcal/mol  ([1,5] shift of a group)
* CPc1cncn1C, barrier 56 ± 1 kcal/mol; reaction energy -10 ± 1 kcal/mol  ([1,5] shift of a group)